[1,3] hydrogen shift: 18 computed examples (electronic energies, gas phase; closed-shell steps only)

(barrier, reaction energy; kcal/mol)
C[Se](=O)CCC(F)F → C[Se+](O)[CH-]CC(F)F: 42.5 ± 0.6, 19.6 ± 0.6
CCC1=NC(=O)CO1 → CCc1nc(O)co1: 75.8 ± 0.6, 7.0 ± 0.6
C[Se](=O)CCCl → C[Se+](O)[CH-]CCl: 42.2 ± 0.4, 17.5 ± 0.5
C=NNCC(C)Cl → C/N=N/CC(C)Cl: 66.0 ± 0.5, 0.4 ± 0.5
C[Se](=O)CCC1CC1 → [CH2-][Se+](O)CCC1CC1: 41.1 ± 0.6, 19.4 ± 0.6
C/C=N/SC(C)CC → C=CNSC(C)CC: 66.5 ± 0.6, 7.5 ± 0.6
C[Se](=O)CCN → [CH2-][Se+](O)CCN: 42.6 ± 0.5, 20.8 ± 0.5
C=NC(C)(C)C(N)=S → C=NC(C)(C)C(=N)S: 40.3 ± 0.6, 12.8 ± 0.6
C/C=C(/NC(C)=O)C(C)CC → CC/C(=N/C(C)=O)C(C)CC: 70.5 ± 0.8, 2.1 ± 0.8
C[Se](=O)CCCCO → C[Se+](O)[CH-]CCCO: 43.6 ± 0.6, 17.8 ± 0.6
NC/C=C(\F)NCBr → [NH3+]C/[C-]=C(\F)NCBr: 70.2 ± 0.6, 59.5 ± 0.6
BCC(=O)C1CC1=C → BC/C(O)=C1/CC1=C: 68.4 ± 0.6, 18.2 ± 0.6
C[Se](=O)CCC(F)F → [CH2-][Se+](O)CCC(F)F: 42.4 ± 0.6, 20.2 ± 0.6
CC/C(C)=C(/C)O → CCC(C)C(C)=O: 61.1 ± 0.3, -11.2 ± 0.3
C[Se](=O)CCCCO → [CH2-][Se+](O)CCCCO: 41.5 ± 0.6, 20.2 ± 0.6
C[Se](=O)CCCF → C[Se+](O)[CH-]CCF: 45.4 ± 0.5, 19.1 ± 0.5
CC1ONCCC1=S → CC1=C(S)CCNO1: 64.8 ± 0.6, -1.2 ± 0.6
C=C(N)CC(N)(CN)SCF → [CH-]=C([NH3+])CC(N)(CN)SCF: 77.8 ± 0.8, 69.1 ± 0.8